Computed reactant, transition state and product (gas phase, electronic energies; ±0.6 kcal/mol)

NCCC(=O)/C=C(\O)c1ccco1 → NCC/C(O)=C/C(=O)c1ccco1 ([1,5] hydrogen shift)

24
reactant, positions in Å
C 0.6 0.8 2.2
C 0.0 1.0 0.8
O -0.5 2.1 0.5
C 0.0 -0.1 -0.1
C -0.5 -0.0 -1.3
O -1.0 1.1 -1.8
C 0.5 2.1 3.1
N 1.1 1.9 4.4
C -0.5 -1.1 -2.3
C -1.0 -1.2 -3.5
C -0.8 -2.5 -4.0
C -0.1 -3.1 -3.0
O 0.0 -2.3 -1.9
H 1.6 0.5 2.1
H 0.1 -0.0 2.7
H 0.5 -1.1 0.3
H -1.0 1.7 -1.0
H -0.5 2.4 3.2
H 1.1 2.9 2.6
H 2.1 1.7 4.4
H 0.6 1.2 4.9
H -1.5 -0.4 -4.1
H -1.0 -2.9 -4.9
H 0.2 -4.1 -2.8

24
transition state, 4 kcal/mol above the reactant
C 0.6 0.8 2.2
C 0.1 0.9 0.8
O -0.5 2.0 0.4
C 0.1 -0.2 -0.0
C -0.5 -0.1 -1.3
O -1.0 1.1 -1.7
C 0.5 2.1 3.0
N 1.0 2.0 4.4
C -0.5 -1.1 -2.3
C -1.0 -1.2 -3.5
C -0.8 -2.5 -4.0
C -0.1 -3.1 -3.0
O 0.0 -2.3 -1.9
H 1.7 0.5 2.1
H 0.1 0.0 2.7
H 0.5 -1.2 0.3
H -0.8 1.7 -0.7
H -0.5 2.4 3.1
H 1.0 2.9 2.5
H 2.0 1.8 4.3
H 0.6 1.3 4.9
H -1.5 -0.4 -4.1
H -1.0 -2.9 -5.0
H 0.2 -4.1 -2.9

24
product, 1 kcal/mol relative to the reactant
C 0.6 0.8 2.2
C 0.0 0.9 0.8
O -0.5 2.1 0.5
C 0.0 -0.1 -0.1
C -0.5 0.0 -1.4
O -1.0 1.1 -1.8
C 0.5 2.1 3.0
N 1.1 1.9 4.4
C -0.5 -1.1 -2.3
C -1.0 -1.2 -3.6
C -0.8 -2.5 -4.0
C -0.1 -3.1 -3.0
O 0.0 -2.3 -1.9
H 1.7 0.5 2.1
H 0.1 -0.0 2.7
H 0.5 -1.1 0.2
H -0.8 2.0 -0.4
H -0.5 2.4 3.1
H 1.0 2.9 2.5
H 2.1 1.7 4.3
H 0.6 1.2 4.9
H -1.5 -0.4 -4.1
H -1.0 -3.0 -4.9
H 0.3 -4.1 -2.8

Bond lengths, start to saddle to product (Å; atoms in order): O6-H17 0.99, 1.22, 1.61; O3-H17 1.64, 1.18, 1.00


C=CC(Cl)N(O)OCCl → C/C=C/Cl.O=NOCCl

16
reactant, positions in Å
C 2.1 1.0 -1.2
C 0.9 0.5 -1.2
C -0.2 1.1 -0.3
Cl -1.7 1.4 -1.3
N -0.5 0.2 0.8
O 0.6 0.2 1.6
O -0.7 -1.1 0.2
C -1.9 -1.7 0.8
Cl -1.5 -2.3 2.5
H 2.4 1.9 -0.6
H 2.9 0.6 -1.8
H 0.6 -0.3 -1.8
H 0.1 2.0 0.1
H 1.3 -0.2 1.0
H -2.7 -0.9 1.0
H -2.1 -2.5 0.2

16
transition state, 33 kcal/mol above the reactant
C 2.0 0.8 -0.7
C 0.8 0.7 -1.3
C -0.3 1.2 -0.5
Cl -1.9 1.2 -1.2
N -0.4 0.2 0.8
O 0.7 0.2 1.4
O -0.6 -1.2 0.2
C -1.8 -1.7 0.8
Cl -1.5 -2.3 2.4
H 2.3 1.7 -0.3
H 2.8 0.2 -1.1
H 0.5 -0.1 -2.0
H -0.1 2.2 0.0
H 1.7 0.2 0.4
H -2.5 -0.9 0.9
H -2.1 -2.5 0.1

16
product, -7 kcal/mol relative to the reactant
C 2.2 0.8 -1.0
C 0.8 0.6 -1.2
C -0.2 1.5 -1.0
Cl -1.8 1.1 -1.3
N -0.5 -0.2 2.0
O 0.7 0.0 2.1
O -0.6 -1.4 1.1
C -2.0 -1.6 1.0
Cl -2.6 -2.8 2.2
H 2.4 1.9 -0.6
H 2.8 0.7 -1.9
H 0.5 -0.4 -1.5
H 0.0 2.5 -0.7
H 2.6 0.2 -0.2
H -2.6 -0.7 1.1
H -2.1 -2.1 -0.0

Bond lengths, start to saddle to product (Å; atoms in order): C3-N5 1.48, 1.65, 3.47; O6-H14 0.97, 1.41, 3.03; C1-H14 2.66, 1.25, 1.09


CNC1(C)CCCO1 → C/N=C(\C)CCCO

21
reactant, positions in Å
C 0.5 -2.4 0.8
N 0.5 -1.4 -0.3
C 0.3 -0.0 0.1
C 1.4 0.4 1.1
C 0.3 0.9 -1.2
C -0.8 1.8 -0.9
C -1.8 0.9 -0.1
O -0.9 0.2 0.7
H 1.4 -2.3 1.4
H -0.4 -2.3 1.4
H 0.5 -3.4 0.3
H -0.2 -1.6 -1.0
H 1.3 1.5 1.2
H 1.3 -0.1 2.0
H 2.4 0.2 0.7
H 1.3 1.3 -1.4
H 0.1 0.3 -2.0
H -1.3 2.3 -1.8
H -0.5 2.7 -0.2
H -2.3 0.3 -0.8
H -2.5 1.5 0.5

21
transition state, 49 kcal/mol above the reactant
C 0.9 -2.2 1.0
N 0.5 -1.3 -0.1
C 0.7 -0.1 -0.0
C 1.6 0.5 1.0
C 0.2 0.8 -1.2
C -1.0 1.7 -0.8
C -2.2 0.7 -0.5
O -1.7 -0.4 0.2
H 1.9 -2.1 1.3
H 0.3 -2.1 1.9
H 0.8 -3.3 0.7
H -0.5 -1.4 -0.4
H 1.6 1.6 0.9
H 1.3 0.2 2.0
H 2.6 0.2 0.8
H 1.0 1.4 -1.5
H -0.1 0.2 -2.0
H -1.2 2.4 -1.5
H -0.8 2.2 0.2
H -2.5 0.4 -1.5
H -3.0 1.2 -0.0

21
product, 7 kcal/mol relative to the reactant
C 1.1 -2.2 1.0
N 0.6 -1.4 -0.1
C 0.8 -0.1 -0.1
C 1.7 0.6 1.0
C 0.2 0.8 -1.1
C -1.0 1.5 -0.7
C -2.3 0.6 -0.7
O -2.2 -0.4 0.2
H 2.2 -2.0 1.2
H 0.6 -2.0 1.9
H 1.0 -3.2 0.7
H -1.5 -1.0 0.0
H 1.6 1.7 0.9
H 1.4 0.3 2.0
H 2.8 0.3 0.8
H 1.0 1.5 -1.4
H 0.0 0.1 -2.0
H -1.2 2.3 -1.4
H -0.9 1.9 0.3
H -2.4 0.2 -1.7
H -3.1 1.2 -0.4

Bond lengths, start to saddle to product (Å; atoms in order): N2-H12 1.01, 1.06, 2.07; C3-O8 1.45, 2.45, 3.09; O8-H12 2.64, 1.73, 0.97